Calculated reactions (gas phase, electronic energies; relative to separate molecules; closed-shell steps only)

**C=C(F)O[C@H]1C[C@@H]1F**
- O=C(F)CC/C=C/F: barrier 47.1 ± 0.6 kcal/mol
- CC(=O)F.FC1C=C1: barrier 48.7 ± 0.6 kcal/mol
- C=CC(F)CC(=O)F: barrier 51.5 ± 0.7 kcal/mol
- CC(=O)F.FC1=CC1: barrier 58.5 ± 0.6 kcal/mol
- O=C(F)C[C@H]1C[C@@H]1F: barrier 75.1 ± 0.8 kcal/mol  ([1,3] shift of a group)
- C=C(O)F.FC1C=C1: barrier 80.7 ± 0.6 kcal/mol
- C=C(F)OC1=CC1.F: barrier 89.0 ± 0.6 kcal/mol  (loss of hydrogen fluoride)

**C=C1NSC1=O.OC1=NCCC1**
- C[C@]1([C@]2(O)CCC=N2)NSC1=O: barrier 33.2 ± 0.9 kcal/mol  (addition)
- O=C1SN[C@H]1C[C@@]1(O)CCC=N1: barrier 37.8 ± 0.9 kcal/mol  (addition)
- C=CNSC(=O)OC1=NCCC1: barrier 69.4 ± 0.8 kcal/mol

**C/C=N\N=C\C.C=C(S)SC**
- C/C=N/NC(C)CC(=S)SC: barrier 9.3 ± 0.8 kcal/mol  (addition)
- C/C=N\NC(C)CC(=S)SC: barrier 11.4 ± 0.8 kcal/mol  (addition)
- C=CN(/N=C/C)C(C)(S)SC: barrier 37.2 ± 0.8 kcal/mol  (addition)

**COP(=O)(O)OCc1cccs1**
- C=C1SC=CC1OP(=O)(O)OC: barrier 43.1 ± 0.8 kcal/mol  ([3,3] sigmatropic shift)
- COP1(=O)OCC2(CC=CS2)O1: barrier 52.9 ± 0.8 kcal/mol
- COP12(O)OCC13C=CC(O2)S3: barrier 79.5 ± 0.9 kcal/mol
- CO[P+]1(O)OC/C(=C/C=C\[S-])O1: barrier 91.8 ± 0.8 kcal/mol

**C[C@@H]1O[C@H](F)[C@H](F)O1**
- C=CO[C@H](F)[C@@H](O)F: barrier 69.8 ± 0.6 kcal/mol
- CCOC(F)C(=O)F: barrier 78.5 ± 0.6 kcal/mol
- CC(=O)OC(F)CF: barrier 92.6 ± 0.7 kcal/mol

**COC(Br)C#N.O=C=C1CC1**
- COC(Br)=C=NC(=O)C1CC1: barrier 35.5 ± 0.8 kcal/mol  (addition)
- COC(Br)C(=N)C(=O)C1=CC1: barrier 45.7 ± 0.8 kcal/mol  (addition)
- COC(Br)/C=N/C(=O)C1=CC1: barrier 49.0 ± 0.8 kcal/mol  (addition)
- COC(Br)=C=NC1(C=O)CC1: barrier 52.3 ± 0.8 kcal/mol  (addition)
- N#CC(Br)OCC1(C=O)CC1: barrier 64.4 ± 2.1 kcal/mol  (addition)

**C=CC(=O)C(O)CN**
- C=C/C(O)=C\O.C=N: barrier 47.6 ± 0.6 kcal/mol
- C=C[C@]1(O)O[C@H]1CN: barrier 53.2 ± 0.6 kcal/mol
- CC=C=O.NCC=O: barrier 56.4 ± 0.6 kcal/mol
- C=C[C@]1(O)NC[C@@H]1O: barrier 57.2 ± 0.6 kcal/mol
- C[C@H]1NC[C@@H](O)C1=O: barrier 61.3 ± 0.6 kcal/mol
- C[C@H]1O[C@H](CN)C1=O: barrier 76.3 ± 0.6 kcal/mol
- C=CC(=O)C=O.CN: barrier 98.8 ± 0.6 kcal/mol  (loss of methylamine)
- C=CC=O.NCC=O: barrier 99.2 ± 0.6 kcal/mol

**C#C/C=C\C#N.[CH2-][S+](C)C**
- [CH-]=C=CC(C#N)C[S+](C)C: barrier 13.7 ± 0.7 kcal/mol  (addition)

**C#CCOP(=O)(O)OC**
- C=C=COP(=O)(O)OC: barrier 38.2 ± 0.6 kcal/mol  ([3,3] sigmatropic shift)
- C=C1COP(=O)(OC)O1: barrier 56.1 ± 0.6 kcal/mol
- COP1(=O)OC=CCO1: barrier 65.3 ± 0.6 kcal/mol
- C#CCOP1(O)(O)CO1: barrier 67.7 ± 0.6 kcal/mol

**CC(Cl)NO**
- C/C=N\O.Cl: barrier 29.4 ± 0.4 kcal/mol  (loss of hydrogen chloride)
- CC(O)NCl: barrier 54.0 ± 0.3 kcal/mol
- CC(=N)Cl.O: barrier 65.7 ± 0.3 kcal/mol  (loss of water)

**CC(C1=CC1)C1=CN1**
- C[C@H]1[C@@]2(C=N)[C@@H]3C[C@@]132: barrier 19.3 ± 0.6 kcal/mol
- CC(C1=CC1)C1=NC1: barrier 80.0 ± 2.1 kcal/mol  ([1,3] hydrogen shift)

**CC=C=C(O)S.N=C(F)C=O**
- C/C=C(\C(O)=S)C(O)C(=N)F: barrier 3.7 ± 0.8 kcal/mol  (addition)
- C/C=C(\C(=O)S)C(N)(F)C=O: barrier 7.9 ± 0.8 kcal/mol  (addition)